Loss of hydrogen fluoride, calculated (gas phase, electronic energies; products apart; closed-shell steps only; ±2 kJ/mol)

barrier, reaction energy in kJ/mol
- CC(C)(F)C(N)(O)F → CC1(C)NC1(O)F.F: 288, +144
- BP[C@H](C)/C(=C\C)[C@@](N)(O)F → BPC(C)/C(=C\C)C(N)=O.F: 104, -13
- C[C@]1(NN)OC=CC[C@H]1F → CC1(NN)C=CC=CO1.F: 285, +37
- CC(C)(F)C(N)(O)F → CC(C)(F)C(N)=O.F: 126, -12
- C[C@@H](Br)[C@](N)(Cl)[C@H](C)F → C=C[C@@](N)(Cl)[C@@H](C)Br.F: 279, +64
- CO[C@H]1[C@@H](C)C[C@@]1(F)Cl → COC1=C(Cl)CC1C.F: 292, +56
- C=C(F)C1=CC1=O → C#CC1=CC1=O.F: 344, +118
- C[C@H]1CC[C@@]1(F)Br → CC1=C(Br)CC1.F: 283, +72
- OCOC/C=N/F → F.N#CCOCO: 214, -177
- C=CC1(F)CN1C → C=C=C1CN1C.F: 249, +151
- C=C[C@H](/N=C(/C)F)[C@@H](C)F → C=C=N[C@@H](C=C)[C@@H](C)F.F: 226, +128
- C[C@H]1N(C)OCO[C@]1(N)F → CC1C(=N)OCON1C.F: 146, +40
- F[C@H]1N=CC[C@@]1(F)Br → F.FC1N=CC=C1Br: 267, +55
- CC[C@]1(F)CC[C@H](F)O1 → C/C=C1/CCC(F)O1.F: 219, +86
- FCC1=CCN[SiH2]C1 → C=C1C=CN[SiH2]C1.F: 294, +5
- O=C1CSCC(F)C1 → F.O=C1CC=CSC1: 264, +55
- CC[C@](C)(C=O)[C@H](C)F → C=CC(C)(C=O)CC.F: 248, +68
- CCSC(C)(F)CP → C=C(CP)SCC.F: 208, +57